Addition, calculated barrier and reaction energy (electronic energies, gas phase; relative to the pair in contact; closed-shell steps only; ±0.7 kcal/mol)

(barrier, reaction energy; kcal/mol)
C=CC(C)=C=O.C=[N+]([O-])[O-] → C=C/C(C)=C(/[O-])C[N+](=O)[O-]: 0.6, -32.1
C=S(=O)([O-])OC.N → C=S(N)([O-])(O)OC: 62.6, 55.2
C=[N+]([O-])[O-].FC(F)CN=C=S → C=[N+]([O-])O/C([S-])=N\CC(F)F: 8.4, 4.7
C=[N+]([O-])[O-].FC(F)CN=C=S → [O-]N([O-])CN(C#[S+])CC(F)F: 28.7, 20.3